Computed reactions, easiest found (gas phase, electronic energies; closed-shell steps only; ±2 kJ/mol)

From C/N=C/C(C)(C)C

| product | barrier (kJ/mol) | reaction energy (kJ/mol) | kind |
|---|---|---|---|
| CNC1CC1(C)C | 311 | +61 |  |
| [CH2-]/[NH+]=C/C(C)(C)C | 315 | +155 | [1,2] hydrogen shift |